Computed reactions and their energies (gas phase, no zero-point energy; relative to separate molecules; ±0.8 kcal/mol)

reactant: C(=[CH2:3])[OH:4].CC(=O)C[C:2]1=[CH:1]C1
product: CC(=O)C[C:2]1([CH2:3]C=[O:4])C[CH2:1]1
bonds: broken O4–H5; formed C1–H5, C2–C3
reaction energy: -59 kcal/mol


reactant: CS(C1=[CH:1]C1)=[O:2].c1n[cH:3]c[nH]1
product: C[S+]([C-]1C[CH:1]1[c:3]1c[nH]cn1)[OH:2]
bonds: broken C3–H4; formed C1–C3, O2–H4
reaction energy: -25 kcal/mol

reactant: CS(=O)C1=[CH:1][CH2:2]1.c1n[cH:4][cH:3][nH]1
product: CS(=O)C1=[CH:2][CH:1]1[CH:4]1N=CN[CH2:3]1
bonds: broken C2–H5; formed C1–C4, H5–C3
reaction energy: -7 kcal/mol

reactant: CS(=O)C1=[CH:1]C1.c1n[cH:3][nH][cH:2]1
product: CS(=O)C1=[C:1]([CH:2]2C=N[CH2:3]N2)C1
bonds: broken C1–H4; formed C1–C2, H4–C3
reaction energy: 0 kcal/mol

reactant: C1=C(S([CH3:1])=[O:2])C1.c1c[n:3][cH:4][nH]1
product: C1=C[NH:3][CH:4]([O:2][S+](C2=CC2)[CH2-:1])N1
bonds: broken C1–H5; formed O2–C4, H5–N3
reaction energy: 41 kcal/mol

reactant: C1=C(S([CH3:1])=[O:2])C1.c1n[cH:4][cH:3][nH]1
product: C1=N[CH2:4][CH:3]([O:2][S+](C2=CC2)[CH2-:1])N1
bonds: broken C1–H5; formed O2–C3, H5–C4
reaction energy: 30 kcal/mol

reactant: C1=C(S([CH3:1])=[O:2])C1.c1n[cH:4][cH:3][nH]1
product: C1=N[CH:4]([O:2][S+](C2=CC2)[CH2-:1])[CH2:3]N1
bonds: broken C1–H5; formed O2–C4, H5–C3
reaction energy: 30 kcal/mol